Calculated reactions (gas phase, no zero-point energy; reactants and products apart; closed-shell steps only)

reactant: NC1=C2CCC[CH:1]1[O:2]2
product: NC1=[CH:1]CCCC1=[O:2]
bonds: broken C1–O2
reaction energy: -295 ± 2 kJ/mol
barrier: 104 ± 2 kJ/mol

reactant: NC1=[C:1]2[CH2:2]CCC1[O:3]2
product: NC1=[C:1]=[CH:2]CCC1[OH:3]
bonds: broken C1–O3, C2–H4; formed O3–H4
reaction energy: -67 ± 2 kJ/mol
barrier: 203 ± 2 kJ/mol

reactant: COC1=C[CH2:1][N:2]=[CH:3][S:4]1
product: COC(C=[CH2:1])=[S:4].[N:2]#[CH:3]
bonds: broken C1–N2, C3–S4
reaction energy: 45 ± 2 kJ/mol
barrier: 147 ± 2 kJ/mol

reactant: COC1=C[CH2:1]N=C[S:2]1
product: COC1=C[CH-:1]N=C[SH+:2]1
bonds: broken C1–H3; formed S2–H3
reaction energy: 204 ± 3 kJ/mol
barrier: 217 ± 2 kJ/mol

reactant: CO[C:1]1=[CH:2][CH2:3]N=[CH:4]S1
product: CO[C@:1]12S[C@H:4]1N=[CH:3][CH2:2]2
bonds: broken C3–H5; formed C1–C4, C2–H5
reaction energy: 10 ± 2 kJ/mol
barrier: 258 ± 2 kJ/mol

reactant: CO[C:1]1=[CH:2][CH2:3]N=C[S:4]1
product: C(N=[CH2:3])=[S:4].CO[C:1]#[CH:2]
bonds: broken C1–S4, C2–C3
reaction energy: 286 ± 2 kJ/mol
barrier: 340 ± 2 kJ/mol

reactant: CO[C:1]1=C[CH2:2]N=C[S:3]1
product: CO[C:1]1=C[CH:2]1/N=C\[SH:3]
bonds: broken C1–S3, C2–H4; formed C1–C2, S3–H4
reaction energy: 212 ± 2 kJ/mol
barrier: 389 ± 2 kJ/mol

reactant: ClC(Cl)C(=[O:1])[C@H:2]1C[C@@H:3]1[SH:4]
product: ClC(Cl)/C([OH:1])=[CH:2]\C[CH:3]=[S:4]
bonds: broken C2–C3, S4–H5; formed O1–H5
reaction energy: 16 ± 3 kJ/mol
barrier: 175 ± 3 kJ/mol

reactant: S[C@H:3]1C[C@@H:2]1C(C(Cl)Cl)=[O:1]
product: S[CH:3]1C[CH:2]=C(C(Cl)Cl)[O:1]1
bonds: broken C2–C3; formed O1–C3
reaction energy: -21 ± 3 kJ/mol
barrier: 200 ± 9 kJ/mol

reactant: O=C(C(Cl)Cl)[C@H:1]1C[C@@H:2]1[SH:3]
product: O=C(C(Cl)Cl)[CH2:1]C[CH:2]=[S:3]
bonds: broken C1–C2, S3–H4; formed C1–H4
reaction energy: -24 ± 3 kJ/mol
barrier: 244 ± 3 kJ/mol

reactant: O=C(C(Cl)Cl)[C@H]1[CH2:1][C@@H:2]1[SH:3]
product: O=C(C(Cl)Cl)C([CH3:1])[CH:2]=[S:3]
bonds: broken C1–C2, S3–H4; formed C1–H4
reaction energy: -18 ± 3 kJ/mol
barrier: 263 ± 3 kJ/mol

reactant: S[C@H]1C[C@@H]1C(=[O:1])[CH:2](Cl)Cl
product: S[C@H]1C[C@@H]1C([OH:1])=[C:2](Cl)Cl
bonds: broken C2–H3; formed O1–H3
reaction energy: 31 ± 3 kJ/mol
barrier: 272 ± 3 kJ/mol

reactant: CC1C[NH:1][S:2][N:3]=CO1
product: CC1C[NH+:1]([S-:2])[N:3]=CO1
bonds: broken S2–N3; formed N1–N3
reaction energy: 112 ± 2 kJ/mol
barrier: 226 ± 9 kJ/mol

reactant: CC1O[CH:4]=N[S:3][NH:2][CH2:1]1
product: CC(O[CH2:4]N=[S:3])[CH:1]=[NH:2]
bonds: broken C1–H5, N2–S3; formed C4–H5
reaction energy: 140 ± 9 kJ/mol
barrier: 233 ± 2 kJ/mol

reactant: C1=[N:3]SNC[CH:2]([CH3:1])[O:4]1
product: C([NH:3]SNC[CH:2]=[CH2:1])=[O:4]
bonds: broken C1–H5, C2–O4; formed N3–H5
reaction energy: 0 ± 2 kJ/mol
barrier: 237 ± 2 kJ/mol

reactant: C[CH:1]1[CH2:2]NS[N:3]=C[O:4]1
product: C/[CH:1]=[CH:2]/NS[NH:3]C=[O:4]
bonds: broken C1–O4, C2–H5; formed N3–H5
reaction energy: -24 ± 2 kJ/mol
barrier: 266 ± 2 kJ/mol

reactant: C[CH:1]1[CH2:2]NSN=C[O:3]1
product: C/[CH:1]=[CH:2]\NS/N=C\[OH:3]
bonds: broken C1–O3, C2–H4; formed O3–H4
reaction energy: 20 ± 2 kJ/mol
barrier: 294 ± 2 kJ/mol

reactant: CC(O)(S)[CH:4]=[CH2:3].N[NH:1]C1=[C:2](F)C1
product: C[C@@](O)(S)[CH2:4][CH2:3][C@@:2]1(F)C/C1=[N:1]\N
bonds: broken N1–H5; formed C2–C3, H5–C4
reaction energy: -225 ± 4 kJ/mol
barrier: 102 ± 4 kJ/mol

reactant: C=CC(C)(S)[OH:3].NN[C:1]1=[C:2](F)C1
product: C=C[C@](C)(S)[O:3][C@:2]1(F)C[C@H:1]1NN
bonds: broken O3–H4; formed C1–H4, C2–O3
reaction energy: -175 ± 4 kJ/mol
barrier: 209 ± 4 kJ/mol

reactant: C=C1CC[O:1][C@:2](C)([PH2:3])[C@@H]1C
product: C=C(CC[OH:1])C(C)[C:2](C)=[PH:3]
bonds: broken O1–C2, P3–H4; formed O1–H4
reaction energy: 49 ± 3 kJ/mol
barrier: 218 ± 3 kJ/mol

reactant: C=C1CC[O:1][C@:2](C)(P)[C@@H:3]1C
product: C=C(CC[OH:1])/[C:3](C)=[C:2](/C)P
bonds: broken O1–C2, C3–H4; formed O1–H4
reaction energy: 55 ± 3 kJ/mol
barrier: 329 ± 3 kJ/mol

reactant: C=C1C[CH2:1][O:2][C@:3](C)(P)[C@@H]1C
product: C=C(C[CH:1]=[O:2])[C@@H](C)[C@@H:3](C)P
bonds: broken C1–H4, O2–C3; formed C3–H4
reaction energy: 20 ± 3 kJ/mol
barrier: 365 ± 9 kJ/mol

reactant: C=C1CCO[C@:1]([CH3:2])([PH2:3])[C@@H]1C
product: C=C1CCO[C:1](=[PH:3])C1C.[CH4:2]
bonds: broken C1–C2, P3–H4; formed C2–H4
reaction energy: 73 ± 3 kJ/mol
barrier: 365 ± 9 kJ/mol

reactant: CNCC[CH2:1][SiH2:2][CH2:3][NH2:4]
product: CNCC[CH2:1][CH2:3][SiH2:2][NH2:4]
bonds: broken C1–Si2, C3–N4; formed C1–C3, Si2–N4
reaction energy: -99 ± 2 kJ/mol
barrier: 330 ± 3 kJ/mol

reactant: C[NH:1][CH2:2][CH2:3]C[SiH2]CN
product: C[N:1]=[CH2:2].NC[SiH2]C[CH3:3]
bonds: broken N1–H4, C2–C3; formed C3–H4
reaction energy: 79 ± 2 kJ/mol
barrier: 349 ± 9 kJ/mol

reactant: CN(C)C(C#C[NH:2]N)=[O:1]
product: CN(C)C(=C=C=[N:2]N)[OH:1]
bonds: broken N2–H3; formed O1–H3
reaction energy: 58 ± 3 kJ/mol
barrier: 171 ± 3 kJ/mol

reactant: C[N:2]([CH3:1])[C:3](=O)C#[C:4]NN
product: C[N:2]=[CH2:1].NN[CH:4]=C=[C:3]=O
bonds: broken C1–H5, N2–C3; formed C4–H5
reaction energy: 82 ± 3 kJ/mol
barrier: 209 ± 3 kJ/mol

reactant: C[N:1](C)C(=O)C#C[NH:2]N
product: C[NH+:1](C)C([O-])=C=C=[N:2]N
bonds: broken N2–H3; formed N1–H3
reaction energy: 112 ± 3 kJ/mol
barrier: 218 ± 3 kJ/mol

reactant: CN(C)C(C#[C:2]N[NH2:3])=[O:1]
product: CN(C)C(=C=[C:2]1N[NH:3]1)[OH:1]
bonds: broken N3–H4; formed O1–H4, C2–N3
reaction energy: 145 ± 3 kJ/mol
barrier: 219 ± 3 kJ/mol

reactant: CN(C)C(=O)C#[C:1][NH:2]N
product: CN(C)C([O-])=C=[CH:1][N:2]=[NH2+]
bonds: broken N2–H3; formed C1–H3
reaction energy: 114 ± 9 kJ/mol
barrier: 275 ± 3 kJ/mol

reactant: CC(F)C(=[O:3])[OH:4].CP1C[C:2](Br)=[CH:1]1
product: CC(F)C([O:3][C:2]1(Br)CP(C)[CH2:1]1)=[O:4]
bonds: broken O4–H5; formed C1–H5, C2–O3
reaction energy: -55 ± 4 kJ/mol
barrier: 143 ± 4 kJ/mol

reactant: CC(F)C(=[O:3])[OH:4].CP1C[C:2](Br)=[CH:1]1
product: C[C@@H](F)C([O:3][C@H:1]1P(C)C[C@@H:2]1Br)=[O:4]
bonds: broken O4–H5; formed C1–O3, C2–H5
reaction energy: -63 ± 4 kJ/mol
barrier: 156 ± 4 kJ/mol

reactant: CC(F)[C:3](O)=[O:4].CP1[CH:1]=C(Br)[CH2:2]1
product: C[C@H](F)[C:3](O)([C@@H:1]1C(Br)=[CH:2]P1C)[OH:4]
bonds: broken C2–H5; formed C1–C3, H5–O4
reaction energy: -17 ± 4 kJ/mol
barrier: 160 ± 4 kJ/mol

reactant: CC(F)C(=[O:3])[OH:4].CP1C[C:2](Br)=[CH:1]1
product: C[C@H](F)C([O:3][C@H:1]1P(C)C[C@@H:2]1Br)=[O:4]
bonds: broken O4–H5; formed C1–O3, C2–H5
reaction energy: -64 ± 4 kJ/mol
barrier: 169 ± 4 kJ/mol

reactant: CC(F)[C:3](O)=[O:4].CP1[CH:1]=C(Br)[CH2:2]1
product: C[C@@H](F)[C@@H:3](O)[O:4][C@@H:1]1C(Br)=[CH:2]P1C
bonds: broken C2–H5; formed C1–O4, H5–C3
reaction energy: 40 ± 4 kJ/mol
barrier: 243 ± 4 kJ/mol

reactant: CC(=O)C(N)[C:1]#C[SH:2]
product: CC(=O)C(N)[CH:1]=C=[S:2]
bonds: broken S2–H3; formed C1–H3
reaction energy: -58 ± 2 kJ/mol
barrier: 192 ± 2 kJ/mol

reactant: C[C:1](=O)[CH:2](N)C#[C:3]S
product: C[C:1](=O)[C:3](S)=C=[CH:2]N
bonds: broken C1–C2; formed C1–C3
reaction energy: -38 ± 2 kJ/mol
barrier: 226 ± 2 kJ/mol

reactant: C[C:1](=[O:2])[CH:3](N)C#[C:4]S
product: C[CH:1]1[O:2][C:4](S)=C=[C:3]1N
bonds: broken C3–H5; formed C1–H5, O2–C4
reaction energy: 46 ± 2 kJ/mol
barrier: 244 ± 2 kJ/mol

reactant: N[CH:3](C#[C:4]S)[C:2](=O)[CH3:1]
product: N[CH:3]=C=[CH:4]S.O=[C:2]=[CH2:1]
bonds: broken C1–H5, C2–C3; formed C4–H5
reaction energy: 104 ± 2 kJ/mol
barrier: 270 ± 2 kJ/mol

reactant: C[C@@H](O)[N:3](P(C)ON)[C@@H:1](C)[OH:2]
product: CC(O)[NH:3]P(C)ON.C[CH:1]=[O:2]
bonds: broken C1–N3, O2–H4; formed N3–H4
reaction energy: 33 ± 3 kJ/mol
barrier: 222 ± 3 kJ/mol

reactant: C[C@@H](O)N([C@@H:1](C)[OH:2])[P:3](C)ON
product: CC(O)[N+]([CH-:1]C)=[P:3](C)(ON)[OH:2]
bonds: broken C1–O2; formed O2–P3
reaction energy: 189 ± 3 kJ/mol
barrier: 223 ± 3 kJ/mol

reactant: C[Si@@H](CCl)N[C@@H:1]([NH2:2])[OH:3]
product: C[SiH](CCl)N[CH:1]=[O:3].[NH3:2]
bonds: broken C1–N2, O3–H4; formed N2–H4
reaction energy: -9 ± 2 kJ/mol
barrier: 180 ± 2 kJ/mol

reactant: C[Si@@H](CCl)N[C@@H:1]([NH2:2])[OH:3]
product: C[SiH](CCl)N[CH:1]=[NH:2].[OH2:3]
bonds: broken C1–O3, N2–H4; formed O3–H4
reaction energy: 28 ± 2 kJ/mol
barrier: 187 ± 2 kJ/mol

reactant: C[Si@@H](CCl)[NH:1][C@@H:2](N)[OH:3]
product: C[SiH](CCl)/[N:1]=[CH:2]\N.[OH2:3]
bonds: broken N1–H4, C2–O3; formed O3–H4
reaction energy: 44 ± 2 kJ/mol
barrier: 194 ± 2 kJ/mol

reactant: C[Si@@H](CCl)[NH:1][C@@H:2](N)[OH:3]
product: C[SiH](CCl)[NH2:1].N[CH:2]=[O:3]
bonds: broken N1–C2, O3–H4; formed N1–H4
reaction energy: 4 ± 2 kJ/mol
barrier: 196 ± 2 kJ/mol

reactant: C[Si@@H](CCl)[NH:1][C@H:2](O)[NH2:3]
product: C[SiH](CCl)/[N:1]=[CH:2]/O.[NH3:3]
bonds: broken N1–H4, C2–N3; formed N3–H4
reaction energy: 44 ± 2 kJ/mol
barrier: 207 ± 2 kJ/mol

reactant: C[Si@H:1](N[C@@H](N)O)[CH2:2][Cl:3]
product: C[Si:1](NC(N)O)([CH3:2])[Cl:3]
bonds: broken Si1–H4, C2–Cl3; formed Si1–Cl3, C2–H4
reaction energy: -182 ± 2 kJ/mol
barrier: 242 ± 2 kJ/mol